Addition, calculated (electronic energies, gas phase; relative to separate molecules; closed-shell steps only; ±0.7 kcal/mol)

reaction energy, barrier in kcal/mol
C=P.CSC(C)=O → C=C(OPC)SC: -13.5, 27.1
CSC(=O)CC(=O)O.NN → CSC(=O)CC(O)(O)NN: -6.3, 32.4
CSC(=O)CCC(C)=O.NO → CSC(=O)CCC(C)(O)ON: -10.9, 33.3
C#N.C=CCCC(=O)SC → CSC(=O)C/C=C/CC=N: -9.2, 36.6
CSC(=O)Cc1ccco1.F → CSC(=O)CC1(F)CC=CO1: -3.1, 46.0
CSC(=O)CCN.c1cc[nH]c1 → CSC(=O)CCNC1C=CNC1: 7.2, 70.7